Computed activation energies (gas phase, electronic energies; from a machine-learned potential, ±0.6 kcal/mol)

reactant: CC[C@@:1](C)([NH2:2])[C@@H:3](S)C=[O:4]
product: CC[C:1](C)=[NH:2].S/[CH:3]=C\[OH:4]
bonds: broken C1–C3, N2–H5; formed O4–H5
barrier: 32 kcal/mol

reactant: CC[C@@:1](C)(N)[C@H:2](C=O)[SH:3]
product: CC[CH:1](C)N.O=C[CH:2]=[S:3]
bonds: broken C1–C2, S3–H4; formed C1–H4
barrier: 70 kcal/mol

reactant: CC[C@@:1]([C@@H](S)C=O)([CH3:2])[NH2:3]
product: CC[C:1](C(S)C=O)=[CH2:2].[NH3:3]
bonds: broken C1–N3, C2–H4; formed N3–H4
barrier: 74 kcal/mol

reactant: C[C@@](N)(C[CH3:1])[C@@H](S)[CH:2]=[O:3]
product: C[C@@]1(N)C[CH2:1][C@H:2]([OH:3])[C@@H]1S
bonds: broken C1–H4; formed C1–C2, O3–H4
barrier: 77 kcal/mol

reactant: CC[C@](C)([C@@H](S)[CH:2]=[O:3])[NH2:1]
product: CC[C@]1(C)[C@@H](S)[C@@H:2]([OH:3])[NH:1]1
bonds: broken N1–H4; formed N1–C2, O3–H4
barrier: 84 kcal/mol

reactant: CC[C@:1](N)([CH3:2])[C@@H:3](S)C=O
product: CC/[C:1](N)=[C:3](/S)C=O.[CH4:2]
bonds: broken C1–C2, C3–H4; formed C2–H4
barrier: 93 kcal/mol